Isomers by computed energy, kcal/mol (gas phase, electronic energies; best shapes found; machine-learned potential)

isomer,energy
CN1SCC1=N,0.0
C/N=C1/CSN1,3.2 ± 0.4
CNC1=CSN1,12.7 ± 0.5
C=C([N-]C)[NH+]=S,35.3 ± 2.0

isomer,energy
CCC1=C(S)C(=O)OC(C)C1,0.0
CC[C@H]1C[C@@H](C)OC(=O)C1=S,10.6 ± 0.8
C=CC/C(CC)=C(/S)C(=O)O,17.2 ± 0.8
C/C=C1/CC(C)OC(O)=C1S,19.7 ± 0.8
CCC(CC(C)=O)C(S)=C=O,24.7 ± 0.8
CC1CC2(CC2)C(S)=C(O)O1,27.7 ± 0.8
CC/C(=C/C(C)O)C(S)=C=O,40.5 ± 0.8
CC[C@]12C[C@H](C)O[C@@]1(O)C2=S,49.9 ± 0.8
CC[C@]12C[C@@H](C)O[C@@]1(O)C2=S,51.6 ± 0.8

isomer,energy
NC1(F)C=CNCN1,0.0
NC1C=C(F)NCN1,9.9 ± 0.6
C=NC(N)CC(=N)F,12.6 ± 0.6

isomer,energy
CCc1ccccn1,0.0
CCC1=CCC=C=N1,71.8 ± 0.6
CCC1=N[C]C=CC1,80.6 ± 0.6
CCC1=N[C]CC=C1,83.5 ± 2.1
CCC1=NC#CCC1,94.1 ± 0.6